Computed activation energies (electronic energies, gas phase; machine-learned potential)

Start: S=C1OP2CC12
* O=PCC=C=S, Ea = 1.01 ± 0.02 eV
* [S-]C1=CCP=[O+]1, Ea = 1.03 ± 0.09 eV